Isomers, calculated energies in kJ/mol (gas phase, no zero-point energy; best shapes found; machine-learned potential, ±3 kJ/mol)

CC1COC=C1C(=O)Cl  0
CC(C)=C(C=O)C(=O)Cl  25
CC1=C(C(=O)Cl)COC1  25
C=C(C)/C(=C\O)C(=O)Cl  35
C=C(C)C(C=O)C(=O)Cl  45
C=C1COCC1C(=O)Cl  52
C=C(C)/C(C=O)=C(/O)Cl  56
C=C1C[C@@H](O)[C@@H]1C(=O)Cl  86
C=C1C[C@@](O)(Cl)[C@@H]1C=O  123

O[C@@H]1C[Si@H](O)CCS1  0
C[C@H]1O[SiH2][C@H](O)CS1  93
C=CSCC(O)[SiH2]O  134
O[C@@H]1CS[C@H](O)C[SiH2]1  188
C[SiH2]C(O)CSC=O  193
O=CC[SiH2]C(O)CS  221
C=C(O)[SiH2]CC(O)S  240
CSC(O)C[SiH2]C=O  242
O/C=C/[SiH2]C(O)CS  243

CCN(S)C(C)=O  0
CCN1SC1(C)O  91
C=C(O)N(S)CC  101

C=C(N)/C(=C/C)CC  0
C=C(N)/C(=C\C)CC  3
CCC1=C(N)CC1C  25
CCC(=C=N)C(C)C  32

[SiH3][C@@]1([C@@H]2C=NOC2)CN1  0
C=C(/C=N/O)C1([SiH3])CN1  39
C=C(/C=[NH+]\[O-])C1([SiH3])CN1  65
C=C(CN=O)C1([SiH3])CN1  105
C=[NH+][C-]([SiH3])C(=C)CN=O  154

C[C@@H]1OC[C@H](N=C=O)O1  0
CC1OC=NC(=O)CO1  32
C=COC(CO)N=C=O  65
C[C@H]1O[C@H]2N=C(O)[C@H]2O1  106
CC(OC#N)OCC=O  128